Easiest reactions found, calculated (gas phase, electronic energies; products apart)

reaction, barrier, reaction energy (kcal/mol)
CCC1C(C)=NS/C1=N\C>>C=C.CNc1cc(C)ns1,47.2 ± 0.7,+16.8 ± 0.7
CCC1C(C)=NS/C1=N\C>>CCC1=C([N-]C)[S+]=NC1C,53.9 ± 0.7,+47.9 ± 2.1
CCC1C(C)=NS/C1=N\C>>CCc1c(C)n[sH+]c1[N-]C,56.3 ± 0.7,+38.7 ± 0.7
CCC1C(C)=NS/C1=N\C>>C/N=c1/cc(C)[nH]s1.C=C,58.9 ± 0.7,+30.4 ± 0.7
CCC1C(C)=NS/C1=N\C>>CCc1c(C)nsc1NC,67.1 ± 0.7,-11.7 ± 0.7
CCC1C(C)=NS/C1=N\C>>C=C1NS/C(=N\C)C1CC,72.5 ± 0.7,+14.8 ± 0.7